Computed reactant, transition state and product (gas phase, no zero-point energy; from a machine-learned potential, ±0.4 kcal/mol)

CSCC(O)=[OH+] → C[SH+]CC(=O)O ([1,4] hydrogen shift)

Start (Å)
C -0.66 0.78 0.28
C 0.63 1.19 -0.34
O 1.07 0.64 -1.38
O 1.29 2.15 0.20
S -1.31 -0.70 -0.52
C -0.54 -1.98 0.49
H -0.52 0.66 1.36
H -1.36 1.60 0.14
H 0.41 -0.08 -1.62
H 2.10 2.37 -0.28
H -0.92 -1.93 1.51
H 0.55 -1.91 0.49
H -0.83 -2.93 0.04

Saddle point (Å), 4.0 kcal/mol above the start
C -0.23 0.31 -0.95
C 1.24 0.17 -0.60
O 1.63 0.55 0.50
O 1.99 -0.34 -1.51
S -1.02 0.98 0.53
C -1.56 -0.52 1.37
H -0.34 1.00 -1.78
H -0.65 -0.65 -1.24
H 0.50 0.96 0.97
H 2.92 -0.38 -1.22
H -2.39 -0.95 0.81
H -0.74 -1.23 1.46
H -1.89 -0.21 2.35

Product (Å), -0.4 kcal/mol from the start
C -0.22 0.39 -0.97
C 1.21 0.02 -0.60
O 1.69 0.23 0.48
O 1.81 -0.55 -1.63
S -1.09 1.00 0.48
C -1.38 -0.50 1.43
H -0.22 1.18 -1.72
H -0.77 -0.46 -1.37
H 0.03 1.41 1.12
H 2.73 -0.76 -1.39
H -2.16 -1.05 0.92
H -0.45 -1.06 1.51
H -1.73 -0.18 2.41

Bond lengths, start to saddle to product (Å; atoms in order): O3–H9 1.01, 1.29, 2.13; S5–H9 2.12, 1.58, 1.35